[R]c1ccccn1 with hydrogen chloride (addition): computed barriers against R (gas phase, electronic energies; relative to separate molecules; lowest routes found; machine-learned potential, ±3 kJ/mol)

R = ethyl: CCc1ccccn1.Cl → CCC1=NC(Cl)C=CC1

R,barrier / kJ/mol,reaction energy / kJ/mol
mercapto,167,+53
methyl,172,+57
2-oxopropyl,172,+57
ethyl,175,+60
fluoromethyl,180,+64
chloro,182,+54
dihydroxyboryl,185,+69